Calculated reactions (gas phase, electronic energies; from a machine-learned potential)

CCCC(C)(F)[S:1][C:2](=O)[PH2:3]>>CCCC(C)(F)[SH:1].O=[C:2]=[PH:3]
broken S1-C2, P3-H4; formed S1-H4
Ea = 44 ± 1 kcal/mol

CCC[C:1](SC(=O)P)([CH3:2])[F:3]>>CCC[C:1](SC(=O)P)=[CH2:2].[FH:3]
broken C1-F3, C2-H4; formed F3-H4
Ea = 59 ± 1 kcal/mol

CC[CH2:1][C:2](C)(SC(=O)P)[F:3]>>CC/[CH:1]=[C:2](\C)SC(=O)P.[FH:3]
broken C1-H4, C2-F3; formed F3-H4
Ea = 60 ± 1 kcal/mol

CCCC(C)(F)[S:1][C:2](=O)[PH2:3]>>CCCC(C)(F)[S:1][PH2:3].[O+]#[C-:2]
broken S1-C2, C2-P3; formed S1-P3
Ea = 67 ± 2 kcal/mol

* * *

CCC1CC(=[CH2:1])C=C1[NH:2][Cl:3]>>CCC1CC([CH2:1][Cl:3])=CC1=[NH:2]
broken N2-Cl3; formed C1-Cl3
Ea = 44 ± 2 kcal/mol

CC[CH:2]1CC(=[CH2:1])C=C1NCl>>CC[C:2]1=C(NCl)C=C([CH3:1])C1
broken C2-H3; formed C1-H3
Ea = 75 ± 1 kcal/mol

* * *

CCNO[CH:1]([CH3:2])[Cl:3]>>CCNO[CH:1]=[CH2:2].[ClH:3]
broken C1-Cl3, C2-H4; formed Cl3-H4
Ea = 38 ± 1 kcal/mol

CC(Cl)[O:3][NH:2][CH2:1]C>>CC(Cl)[OH:3].C[CH:1]=[NH:2]
broken C1-H4, N2-O3; formed O3-H4
Ea = 57 ± 1 kcal/mol

CC(Cl)O[NH:3][CH2:2][CH3:1]>>CC(Cl)O[NH2:3].[CH2:1]=[CH2:2]
broken C1-H4, C2-N3; formed N3-H4
Ea = 78 ± 1 kcal/mol